Lowest calculated barriers found (gas phase, electronic energies; reactants and products apart; from a machine-learned potential, ±0.5 kcal/mol)

reaction, reaction energy, barrier (kcal/mol)
CC(C)/C=C/C#N.O=CO >> CC(C)/C=C/C(=N)OC=O  0  23
CC(C)/C=C/C#N.O=CO >> CC(C)=CC(C#N)C(O)O  0  42
CC(C)/C=C/C#N.O=CO >> CC(C)CC(C#N)OC=O  -9  46
CC(C)/C=C/C#N.O=CO >> CC(C)C=C=C=NC(O)O  39  57
CC(C)/C=C/C#N.O=CO >> CC(C)C(C=C=N)C(=O)O  -1  72
C=CC#N.O=CO >> C=CC(=N)OC=O  -2  23
C=CC#N.O=CO >> N#CCCOC=O  -15  35
C=CC#N.O=CO >> CC(C#N)OC=O  -12  42
C=CC#N.O=CO >> C=C=C=NC(O)O  40  56
C=CC#N.O=CO >> N#CC(C=O)CO  -1  58
C=CC#N.O=CO >> N=C=CCC(=O)O  -3  71
C=CC#N.O=CO >> N#C/C=C\C=O.O  8  76